Calculated reactions, lowest barriers found (gas phase, no zero-point energy; products in contact; machine-learned potential, ±0.8 kcal/mol)

From CN[C@@]1(C)CN[C@@H]1[C@H](Cl)N=O

| product | barrier (kcal/mol) | reaction energy (kcal/mol) | kind |
|---|---|---|---|
| CN[C@@]1(C)CN[C@@H]1/C(Cl)=N\O | 47.1 | -15.8 | [1,3] hydrogen shift |
| C[NH2+]C1(C)CN/C1=C/N=O.[Cl-] | 62.6 | 13.4 | loss of chloride |